Calculated relative energies of isomers, kcal/mol (gas phase, no zero-point energy; best shapes found; ±0.6 kcal/mol)

CO[C@@H]1OCC[C@@]1(C)CCl  0
C=C[C@@](C)(CCl)[C@@H](O)OC  12
CO[C@@H]1O[C@H](C)[C@@]1(C)CCl  14

---

CCN(C)C(=O)Cl  0
CN(C=O)CCCl  5
CO/C=N/CCCl  22
CN1C[C@@H](Cl)[C@H]1O  30

---

F[C@]12CS[C@H](CS1)C2  0
F[C@@]12CS[C@@H]1CCS2  8
FC1(CS)C=CCS1  12
C=C[C@H]1SC[C@@]1(F)S  29
FC1=CSC1CCS  34
C=C(F)SCCC=S  34

---

CCN(C=O)CCC(=O)O  0
CCN1CCC(O)OC1=O  3
CCN(C=O)CC=C(O)O  17

---

O=C/C(C#CO)=C/CO  0
O=C/C(C#CO)=C\CO  3
OC#CC1=COC1CO  22
OC1=C=C2COC2CO1  23

---

CC(=C=CC=O)C=C=O  0
C=C(C=O)C(C)=C=C=O  2
CC(=C=C=O)C1=CC1O  40

---

C#CN(C=C)C(C)N=C=S  0
C=C=NC(C)/N=C1\C=CS1  5
C#CN1[C@@H]2CSC2=N[C@@H]1C  12
C#CN(C=C)C1CSC1=N  13
C#CN1C(CS)=C=NC1C  54

---

C=C1CC=C1C(=C)OC  0
C=C=C(C=C)C(=C)OC  8
C#CCC=C=C(C)OC  22
COC1=C2[C@@H]3C[C@]23CC1  46

---

C=C(C)[SiH2]C(=C)O  0
C=C1OC(C)(C)[SiH2]1  8
C=C1[OH+]C(C)(C)[SiH-]1  65

---

CCC1=COCC1=S  0
CCC(=C=O)C(C)=S  3
CC/C(C=O)=C1/CS1  15